Lowest calculated barriers found (electronic energies, gas phase; relative to the pair in contact; products in contact)

From Nc1ccc(C=O)cc1.[OH-]
→ Nc1c[c-]c(C=O)cc1.O: activation energy 23 ± 3 kJ/mol, energy change 12 ± 3 kJ/mol
→ Nc1ccc([C-]=O)cc1.O: activation energy 42 ± 3 kJ/mol, energy change 35 ± 3 kJ/mol
→ Nc1ccc(C([O-])O)cc1: activation energy 64 ± 3 kJ/mol, energy change -43 ± 3 kJ/mol
From [OH-].c1ccoc1
→ O.[c-]1ccco1: activation energy 9 ± 1 kJ/mol, energy change -5 ± 1 kJ/mol
→ O.[c-]1ccoc1: activation energy 21 ± 1 kJ/mol, energy change 10 ± 1 kJ/mol
→ OC1C=C[CH-]O1: activation energy 67 ± 1 kJ/mol, energy change 40 ± 1 kJ/mol
From O=C(O)Cc1ccco1.[Cl-]
→ O=C(O)C/C([O-])=C/C=C/Cl: activation energy 189 ± 3 kJ/mol, energy change 84 ± 3 kJ/mol
→ ClCc1ccco1.O=[C-]O: activation energy 269 ± 3 kJ/mol, energy change 233 ± 3 kJ/mol
→ C=C([O-])O.Clc1ccco1: activation energy 291 ± 3 kJ/mol, energy change 197 ± 3 kJ/mol